[R]c1ccco1 with formic acid (addition): calculated barriers against R (electronic energies, gas phase; relative to separate molecules; lowest routes found)

R = bromo: Brc1ccco1.O=CO → O=COC1C=C(Br)OC1

R,barrier / kcal/mol,reaction energy / kcal/mol
dimethylamino,20.0 ± 0.8,-3.8 ± 0.8
acetoxy,32.8 ± 0.5,-1.6 ± 0.5
trifluoromethoxy,34.1 ± 0.9,-2.2 ± 0.9
2-oxopropyl,34.7 ± 0.5,+1.0 ± 0.5
ethyl,35.0 ± 0.4,-0.1 ± 0.4
chloro,37.1 ± 0.6,0.0 ± 0.6
2-hydroxyethyl,37.5 ± 0.4,+1.9 ± 0.4
bromo,37.7 ± 0.6,+0.2 ± 0.6
trimethylsilyl,38.0 ± 0.8,+2.8 ± 0.8